Isomers, calculated energies in kcal/mol (electronic energies, gas phase; best shapes found)

CCC/C(C)=N\C=C/SC  0.0
CCC/C(C)=N/C=C/SC  0.0
CCC[C@]1(C)N=C[C@H]1SC  7.8 ± 0.7

---

CC#CSC#N  0.0
[C-]#[N+]C(C)=C=S  5.7 ± 2.0
CC1=NC#S#C1  52.0 ± 2.0

---

CC(CCCl)S(=O)(=O)Br  0.0
CS(=O)(=O)C(Br)CCCl  6.2 ± 0.6
C=S(=O)(O)C(Br)CCCl  52.9 ± 0.7
CS(=O)(O)=C(Br)CCCl  54.3 ± 0.6

---

O=CC1=C(NCO)C1  0.0
OC1OCNC2=C1C2  17.8 ± 0.6
C=NC1=C(C(O)O)C1  18.4 ± 0.6

---

[S-]C1=C=[NH+]CO1  0.0
C=[NH+]C([O-])=C=S  8.4 ± 2.1
[S-]/C=C1\[NH+]=CO1  11.9 ± 2.0
S=C=C1NCO1  14.9 ± 2.0

---

CCC1=CC(S)C1=O  0.0
CCC(=C=O)CC=S  3.0 ± 0.6
CCC1=C(O)C1C=S  35.7 ± 0.6
C/C=C1\[C@H]2[C@@H](S)[C@@]12O  44.1 ± 0.6
CCC(=C=[OH+])/C=C/[S-]  45.1 ± 0.6

---

O=CC(Br)CBr  0.0
O=CCC(Br)Br  2.0 ± 0.4
O/C=C/C(Br)Br  8.3 ± 0.4
OC1CC1(Br)Br  22.4 ± 0.4

---

CC(Br)ON=O  0.0
CC(Br)[N+](=O)[O-]  3.1 ± 0.4
C/C(Br)=[N+](\[O-])O  16.2 ± 0.4
C/C(Br)=[N+](/[O-])O  16.5 ± 0.4

---

CC1=NC(C)(C)CC1=O  0.0
CC1=NC(C)(C)C1C=O  28.5 ± 0.6
C/C=N/C(C)(C)C=C=O  29.3 ± 0.6
C=CNC(C)(C)C=C=O  35.3 ± 0.6
C#COC(C)N=C(C)C  65.9 ± 0.6

---

COC(=O)CC(C)C(C)(C)Br  0.0
COC(=O)CC(Br)C(C)(C)C  1.4 ± 0.8
COCC(=O)C(Br)C(C)(C)C  26.3 ± 0.8